Calculated barriers (gas phase, electronic energies; ±0.4 kcal/mol)

CC[C:1]1([OH:2])C(C)=C(C)C[O:3]1>>CC[C:1](/C(C)=C(/C)C[OH:3])=[O:2]
broken C1–O3, O2–H4; formed O3–H4
activation energy 43.5 kcal/mol

CC[C:1]1([OH:2])O[CH2:3]C(C)=C1C>>CC[c:1]1o[cH:3]c(C)c1C.[OH2:2]
broken C1–O2, C3–H4; formed O2–H4
activation energy 58.0 kcal/mol

CC1=C(C)[CH2:3]O[C:2]1(O)[CH2:1]C>>C[CH3:1].Cc1c(C)[cH:3]o[c:2]1O
broken C1–C2, C3–H4; formed C1–H4
activation energy 74.5 kcal/mol